Calculated barriers (gas phase, electronic energies; from a machine-learned potential)

**C=CC(=O)OCCN**
1. C=CC1(O)NCCO1; Ea = 1.97 ± 0.03 eV
2. C=CC(=O)O.C=CN; Ea = 2.35 ± 0.02 eV
3. C=CC(=O)NCCO; Ea = 2.47 ± 0.02 eV
4. C=CC(=O)O[CH-]C[NH3+]; Ea = 2.83 ± 0.02 eV
5. CC=C=O.NCC=O; Ea = 2.91 ± 0.02 eV
6. OC1=CCNCCO1; Ea = 3.31 ± 0.02 eV
7. C=C=C(O)OCCN; Ea = 3.44 ± 0.02 eV
8. C=CC(=O)OC.C=N; Ea = 3.63 ± 0.09 eV

* * *

**C=C(C)C([SiH3])CN[SiH](C)C**
1. C=N[SiH](C)C.CC(C)=C[SiH3]; Ea = 2.12 ± 0.03 eV
2. C=C(C)C(=C)[SiH3].C[SiH](C)N; Ea = 2.59 ± 0.03 eV
3. C[C@H]1C[Si](C)(C)NC[C@H]1[SiH3]; Ea = 2.66 ± 0.03 eV
4. C.C=C(C)C([SiH3])C/N=[SiH]/C; Ea = 3.62 ± 0.03 eV
5. C.C=[SiH]NCC([SiH3])C(=C)C; Ea = 4.08 ± 0.03 eV
6. C=C(C)C[SiH3].C=N[SiH](C)C; Ea = 4.35 ± 0.03 eV